[1,3] hydrogen shift: 25 computed examples (electronic energies, gas phase; closed-shell steps only; machine-learned potential, ±0.6 kcal/mol)

(barrier, reaction energy; kcal/mol)
C=C(C)CCCC(=N)Br | C=C(C)CC/C=C(/N)Br | 71.1 | 8.5
C/N=C(/O)C(OC)OC | CNC(=O)C(OC)OC | 32.1 | -17.3
C#CC(=O)CNC | C#C/C(O)=C\NC | 71.6 | 5.3
CP/C=C(\N)SC | CP/C=C(\[NH-])[SH+]C | 60.7 | 52.5
CC(=C=CO)N=C=O | C/C(=C/C=O)N=C=O | 44.4 | -27.4
C#CC(F)=C(N)N | C#CC(F)C(=N)N | 56.4 | -2.6
C=CN(CC)NS | C=C[NH+](CC)N[S-] | 34.3 | 27.7
CCC(=O)N(C)OCO | C/C=C(\O)N(C)OCO | 73.8 | 18.6
C=C/C=C(C)/N=C/C | C=C/C=C(\C)NC=C | 70.3 | 3.6
C=C(C)C(C)OC(=N)CC | C=C(C)C(C)O/C(N)=C\C | 71.4 | 13.2
NC1=NO[C@H]2C[C@@H]12 | N=C1NO[C@H]2C[C@@H]12 | 57.0 | 10.8
CC1[C@H]2C(=S)[C@H]12 | C[C@@H]1C2=C(S)[C@@H]21 | 71.0 | 32.3
CC/N=C1\CCC1CC | CCNC1=C(CC)CC1 | 83.2 | 8.0
C=C(N)[C@](F)(Br)[C@H](C)OC | CO[C@@H](C)[C@@](F)(Br)C(C)=N | 65.9 | -2.6
C/C=C(\O)C(C)(S)C(N)=O | C/C=C(\O)C(C)(S)C(=N)O | 47.7 | 14.2
C[C@H]1NOCO[C@@H]1N=O | CC1NOCO/C1=N/O | 68.8 | -17.6
CB/N=C/NCF | CBN/C=N/CF | 43.0 | -7.1
CC(C)C(N)C(C)C | C[C-](C)C([NH3+])C(C)C | 75.5 | 75.0
CCC(C)/C(=N/P)C1=CNC1 | CC/C(C)=C(\NP)C1=CNC1 | 65.5 | 4.8
C=C/C(=C/C)[SiH](C)C=N | C=CC(=C/C)/[Si](C)=C\N | 58.4 | 19.8
CCC(CC)=C(S)NC | CCC(CC)=C([S-])[NH2+]C | 27.7 | 14.6
CC1N=C1C#N | CC1=NC1C#N | 94.3 | -8.8
C=C(O)N(O)CCO | C=C([O-])[NH+](O)CCO | 36.9 | 7.0
CN/C(S)=C(\C)Br | C/N=C(\S)C(C)Br | 53.7 | -10.5
CC1=NP2CC1(C)C2 | C=C1NP2CC1(C)C2 | 69.5 | -1.3